Isomers, calculated energies in kJ/mol (gas phase, electronic energies; best shapes found; from a machine-learned potential, ±3 kJ/mol)

C/N=c1\[nH]c[n+](C)[c-]1C < C/N=C1\[N-]C[N+](C)=C1C < CN=C=C(C)N(C)C=N < C/N=C1\N=CC1(C)NC < C=NC1NC(NC)=C1C < C/N=C1\N[C@H]2N(C)[C@@]12C
0, 18, 41, 47, 64, 93